Lowest calculated barriers found (electronic energies, gas phase; ±0.6 kcal/mol)

product, barrier, reaction energy (kcal/mol)

# C/C(=C1/CN1)P(C)C#N
C/P=C(\C)C(=N)CC#N	41.2	-20.4
CP1C(=N)C1(C)C1=CN1	90.6	+64.7